Computed activation energies (gas phase, no zero-point energy; relative to separate molecules; closed-shell steps only; from a machine-learned potential)

From O=C/N=C1/CCC1=O
1. O=C=NC1=C(O)CC1; Ea = 175 ± 2 kJ/mol

---

From CNCOC(=O)SNC
1. C=NC.CNSC(=O)O; Ea = 98 ± 3 kJ/mol
2. C=N.CNCOC(O)=S; Ea = 272 ± 3 kJ/mol
3. CNSN(C)COC=O; Ea = 375 ± 9 kJ/mol
4. CNSC1(O)CNCO1; Ea = 384 ± 3 kJ/mol

---

From C=C(CC)[BH-]1S[NH+]1C
1. C=[NH+][BH-](S)C(=C)CC; Ea = 246 ± 9 kJ/mol

---

From C[C@]1(F)C[C@H]2C[C@]21C
1. C=CC/C(C)=C(\C)F; Ea = 228 ± 2 kJ/mol
2. C=C1C[C@H]2C[C@@]12C.F; Ea = 235 ± 2 kJ/mol
3. CC1=CCCC1(C)F; Ea = 389 ± 3 kJ/mol

---

From CNC(Cl)OC
1. C/N=C/OC.Cl; Ea = 74 ± 2 kJ/mol
2. CCl.CNC=O; Ea = 237 ± 2 kJ/mol
3. C/N=C/Cl.CO; Ea = 273 ± 2 kJ/mol
4. CN(C)C=O.Cl; Ea = 295 ± 2 kJ/mol
5. COC(C)NCl; Ea = 346 ± 2 kJ/mol
6. C.CNC(=O)Cl; Ea = 405 ± 2 kJ/mol

---

From CC[C@@]1(N)OCS[C@H]1O
1. CCC(N)(C=O)OCS; Ea = 208 ± 3 kJ/mol
2. CCC(=N)C(O)SCO; Ea = 235 ± 3 kJ/mol
3. CC/C(N)=C\O.OC=S; Ea = 321 ± 3 kJ/mol

---

From CC(=N)COCNP(C)C
1. C=NP(C)C.CC(=N)CO; Ea = 222 ± 3 kJ/mol
2. C=PC.CC(=N)COCN; Ea = 284 ± 3 kJ/mol
3. CC(=N)C=O.CNP(C)C; Ea = 291 ± 3 kJ/mol
4. C=O.CC(=N)CNP(C)C; Ea = 304 ± 3 kJ/mol
5. C.CP(C)NCOCC#N; Ea = 423 ± 3 kJ/mol

---

From CC(Cl)(Br)C(=S)CN
1. C[C@@](Cl)(Br)[C@@]1(S)CN1; Ea = 202 ± 2 kJ/mol
2. C=C(Br)C(=S)CN.Cl; Ea = 270 ± 3 kJ/mol
3. CC(Cl)(Br)/C(S)=C/N; Ea = 281 ± 2 kJ/mol

---

From N[C@@H]1C[C@@]12CC=C2F
1. C=C/C(F)=C1/CC1N; Ea = 174 ± 3 kJ/mol
2. N=CCC1=C(F)CC1; Ea = 185 ± 2 kJ/mol
3. CC1(C=N)CC=C1F; Ea = 240 ± 9 kJ/mol
4. NCCC1=CC=C1F; Ea = 262 ± 3 kJ/mol
5. N/C=C1\CC=C(F)C1; Ea = 266 ± 9 kJ/mol
6. CC(N)C1=CC=C1F; Ea = 303 ± 3 kJ/mol
7. F[C@@]12CC[C@@]13C[C@H]3N2; Ea = 348 ± 2 kJ/mol

---

From CCCCOC(=S)C(=O)CC
1. C=CCC.CCC(=O)C(=O)S; Ea = 189 ± 3 kJ/mol
2. CCC(=O)C=S.CCCC=O; Ea = 290 ± 3 kJ/mol

---

From C[C@@]1(S)C/C(=C\F)[C@@H]1F
1. C=C(CF)C(F)C(C)=S; Ea = 204 ± 3 kJ/mol
2. CC(=S)C(F)/C(C)=C/F; Ea = 289 ± 3 kJ/mol

---

From BrC1C=CP1.COC(=O)CCl
1. CO[C@@](O)(CCl)[C@H]1C=P[C@@H]1Br; Ea = 157 ± 3 kJ/mol
2. CO[C@@](O)(CCl)[C@@H]1C=C(Br)P1; Ea = 170 ± 3 kJ/mol
3. CO[C@@H](CCl)OP1C=C[C@@H]1Br; Ea = 191 ± 3 kJ/mol
4. CO/C(=C/Cl)O[C@@H]1CP[C@H]1Br; Ea = 198 ± 3 kJ/mol